Loss of chloromethane: 4 computed examples (electronic energies, gas phase; products apart, ions in contact; closed-shell steps only; machine-learned potential)

barrier, reaction energy in kcal/mol
CP(C)C1=CCCC1CCl>>CCl.CP(C)C1=CCC=C1  78.0 ± 0.7  21.8 ± 0.7
CSC(C)(S)CCl>>CCl.CSC(C)=S  79.8 ± 2.1  10.6 ± 0.5
CN(C)C1=CCCC1CCl>>CCl.CN(C)C1=CCC=C1  75.7 ± 0.7  22.2 ± 0.7
O/C(CCl)=[O+]\CCF>>CCl.O=C=[O+]CCF  86.3 ± 0.6  31.0 ± 0.6